Calculated reactions (gas phase, no zero-point energy; closed-shell steps only; machine-learned potential, ±0.4 kcal/mol)

COCC(=O)/C=C/C(C)C

| product | barrier (kcal/mol) | kind |
|---|---|---|
| COC/C(O)=C/[C@H]1C[C@H]1C | 59.3 |  |
| C=C(O)/C=C/C(C)C.C=O | 60.7 | loss of formaldehyde |
| CO/C=C(O)\C=C\C(C)C | 66.7 | [1,3] hydrogen shift |